Easiest reactions found, calculated (gas phase, no zero-point energy; products apart; closed-shell steps only; from a machine-learned potential, ±0.9 kcal/mol)

[SiH3][C@H]1C=C[C@H](c2ccco2)C=C1

| product | barrier (kcal/mol) | reaction energy (kcal/mol) |
|---|---|---|
| [SiH3]c1ccccc1.c1ccoc1 | 50 | -9 |
| [SiH3]C1=C[C@@H]2[C@H](C1)[C@H]2c1ccco1 | 64 | +7 |

FC(F)(F)O[C@H]1C=C[C@H](c2ccc(Cl)cc2)C=C1

| product | barrier (kcal/mol) | reaction energy (kcal/mol) |
|---|---|---|
| FC(F)(F)OC1=C[C@@H]2[C@H](C1)[C@H]2c1ccc(Cl)cc1 | 72 | +9 |